Calculated reactions, lowest barriers found (electronic energies, gas phase; products apart; closed-shell steps only; from a machine-learned potential)

# C=CP1C=C(O)CC1CC

| product | barrier (kcal/mol) | reaction energy (kcal/mol) | kind |
|---|---|---|---|
| CC[C@H]1C=C(O)[C@@H]2[C@H](C)P12 | 44.1 ± 0.7 | -1.0 ± 0.7 |  |
| C=C.CCC1C=C(O)C=P1 | 54.4 ± 0.7 | +23.1 ± 0.7 | loss of ethylene |
| C=CP1CC(=O)CC1CC | 61.1 ± 0.7 | -9.1 ± 0.7 | [1,3] hydrogen shift |
| C=CP(C=C=O)C(C)CC | 85.9 ± 0.7 | +8.7 ± 0.7 |  |
| C=C/P=C\C(O)=C/CCC | 90.4 ± 0.7 | +21.8 ± 0.7 |  |
| C[C@H]1CCP2C=C(O)C[C@H]12 | 97.4 ± 0.7 | -21.1 ± 0.7 |  |

* * *

# CN[C@H](O)[C@](C)(N)C(=N)S

| product | barrier (kcal/mol) | reaction energy (kcal/mol) | kind |
|---|---|---|---|
| CN[C@H](O)[C@](C)(N)C(N)=S | 30.2 ± 0.7 | -13.1 ± 0.7 | [1,3] hydrogen shift |
| CC(N)(C=O)C(=N)S.CN | 41.0 ± 0.7 | +17.6 ± 0.7 | loss of methylamine |
| C/N=C/C(C)(N)C(=N)S.O | 50.1 ± 0.7 | +13.0 ± 0.7 | loss of water |
| CN[C@H](O)[C@H](C)N.N#CS | 90.8 ± 0.7 | +17.1 ± 0.7 |  |

* * *

# CC1=C(Br)C(=S)C(=N)P(Br)C1

| product | barrier (kcal/mol) | reaction energy (kcal/mol) | kind |
|---|---|---|---|
| CC12CP(Br)C(=[NH+]1)C([S-])=C2Br | 58.9 ± 2.1 | +49.2 ± 2.1 | ring closure (ring of 5) |
| C=C1CP(Br)C(=N)C(S)=C1Br | 65.7 ± 0.8 | -3.6 ± 0.8 | [1,5] hydrogen shift |
| C=C1CP(Br)C2(N)SC2=C1Br | 68.0 ± 0.8 | +13.9 ± 0.8 |  |
| CC1=CP(Br)C2(N)SC2=C1Br | 70.0 ± 0.8 | +13.6 ± 0.8 |  |

* * *

# C=C(C)/C(C)=C(/CO)OC

| product | barrier (kcal/mol) | reaction energy (kcal/mol) | kind |
|---|---|---|---|
| CC/C(C)=C(/C)C(=O)CO | 52.0 ± 0.4 | -30.2 ± 0.4 | [1,5] shift of a group |
| C=C(C)[C@H](C)[C@@]1(OC)CO1 | 55.8 ± 0.4 | +3.3 ± 0.4 |  |

* * *

# CC/C=C/C(C)(O)S

| product | barrier (kcal/mol) | reaction energy (kcal/mol) | kind |
|---|---|---|---|
| CC/C=C/C(C)=S.O | 42.6 ± 0.6 | +6.7 ± 0.6 | loss of water |
| C=C(O)/C=C/CC.S | 57.5 ± 0.6 | +16.4 ± 0.6 | loss of hydrogen sulfide |
| CC[C@H]1C[C@](C)(O)S1 | 60.9 ± 2.1 | -5.5 ± 0.6 |  |
| CCC[C@H]1S[C@]1(C)O | 66.8 ± 2.1 | -4.1 ± 0.6 |  |
| C=C(S)/C=C/CC.O | 72.8 ± 0.6 | +12.4 ± 0.6 | loss of water |

* * *

# C=C[C@H](F)C[C@@H](C)N

| product | barrier (kcal/mol) | reaction energy (kcal/mol) | kind |
|---|---|---|---|
| C[C@@H]1C[C@@H](F)CCN1 | 55.5 ± 0.6 | -18.3 ± 0.6 |  |